Calculated reactions (gas phase, no zero-point energy; relative to separate molecules; closed-shell steps only)

From C=C=C1S[C@@H]1[C@@H](N)S

| product | barrier (kcal/mol) |
|---|---|
| C=C=C1S[C@@H]1[C@@H]([NH3+])[S-] | 31.4 ± 0.6 |
| C=C=C1SC1C=N.S | 44.5 ± 0.6 |
| C=C[C@]12N[C@@H](S)[C@H]1S2 | 52.8 ± 2.1 |
| CC#CS/C=C(\N)S | 53.8 ± 0.6 |

---

From CCOCC(C)OCCl

| product | barrier (kcal/mol) |
|---|---|
| C=CCOCC.OCCl | 67.2 ± 0.6 |
| C/C=C/OCC.OCCl | 69.5 ± 0.6 |
| CC.CC(C=O)OCCl | 88.3 ± 0.7 |
| CCCC(CO)OCCl | 108.7 ± 2.1 |

---

From CC1=CC(O)O1

| product | barrier (kcal/mol) |
|---|---|
| CC(=O)/C=C/O | 14.9 ± 0.3 |
| CC(=O)/C=C\O | 25.2 ± 0.2 |
| C#CC.O=CO | 60.2 ± 0.3 |

---

From CN1[C@@H](F)[Si@@H]1CS

| product | barrier (kcal/mol) |
|---|---|
| C/N=C/[SiH](F)CS | 23.3 ± 0.5 |
| C/[N+](=C\F)[SiH-]CS | 29.3 ± 0.5 |
| CN(CF)[SiH]1CS1 | 33.6 ± 0.5 |
| C/[N+](=C/F)[SiH-]CS | 36.7 ± 0.5 |
| C=N[SiH](CF)CS | 53.6 ± 0.5 |

---

From CC(=O)C(F)Br.ON1NC1=S

| product | barrier (kcal/mol) |
|---|---|
| C[C@@](O)(SC1=NN1O)[C@@H](F)Br | 12.9 ± 0.8 |
| C[C@@](O)([C@@H](F)Br)N1C(=S)N1O | 30.7 ± 0.8 |
| C=C(O[C@@]1(S)NN1O)[C@@H](F)Br | 34.5 ± 0.8 |
| C[C@@](O)(ON1NC1=S)[C@H](F)Br | 36.5 ± 0.8 |

---

From COC(O)(O)Cl.OC1=C(Cl)OC1

| product | barrier (kcal/mol) |
|---|---|
| COC(=O)Cl.O.OC1=C(Cl)OC1 | 19.2 ± 0.8 |

---

From N#COC1=CCCN1

| product | barrier (kcal/mol) |
|---|---|
| C=C[C-]([NH+]=C)OC#N | 53.9 ± 0.6 |
| [C-]#[N+]C1CCNC1=O | 54.3 ± 0.6 |
| C1=CCCN=1.N=C=O | 66.9 ± 2.1 |

---

From C/C=C/C#C/C(C)=C(\C)S

| product | barrier (kcal/mol) |
|---|---|
| C/C=C/C=C=C(C)C(C)=S | 61.6 ± 0.7 |
| CC1=C=C=C[C@@H](C)[C@]1(C)S | 90.4 ± 2.1 |

---

From C=C(O)C(F)CCC

| product | barrier (kcal/mol) |
|---|---|
| CCCC(F)C(C)=O | 58.3 ± 0.6 |
| C=C(O)/C=C/CC.F | 60.5 ± 0.6 |
| C#CC(F)CCC.O | 85.9 ± 0.6 |
| C[C@@H]1C[C@H](F)[C@]1(C)O | 100.2 ± 0.6 |

---

From C#CP(N)CN.CNC=N

| product | barrier (kcal/mol) |
|---|---|
| C#CP(N)CNC(N)NC | 48.1 ± 0.7 |
| CN(C=N)/C=C/P(N)CN | 48.4 ± 0.7 |
| C/N=C\N/C=C/P(N)CN | 48.5 ± 0.7 |